Calculated reactions, lowest barriers found (electronic energies, gas phase; relative to separate molecules; products apart, ions in contact)

Reactant: NCCCBS.S=C1CN1
Product: [S-]C1([NH2+]CCCBS)CN1
Reaction energy: -8.2 ± 0.7 kcal/mol
Barrier: 5.5 ± 0.7 kcal/mol

Reactant: C=NC/C=N/O
Product: C#N.C=CNO
Reaction energy: 13.1 ± 0.4 kcal/mol
Barrier: 51.6 ± 0.4 kcal/mol

Reactant: C=NC/C=N/O
Product: ON1CC=NC1
Reaction energy: -7.2 ± 0.4 kcal/mol
Barrier: 60.3 ± 0.4 kcal/mol

Reactant: C=NC/C=N/O
Product: C=NCC#N.O
Reaction energy: -31.2 ± 0.4 kcal/mol
Barrier: 62.5 ± 0.5 kcal/mol

Reactant: C=NC/C=N/O
Product: [CH2-]/[NH+]=C\C=N\O
Reaction energy: 17.2 ± 0.4 kcal/mol
Barrier: 63.3 ± 0.4 kcal/mol

Reactant: C=NC/C=N/O
Product: C=N/C=C/NO
Reaction energy: 8.2 ± 0.4 kcal/mol
Barrier: 64.2 ± 0.4 kcal/mol

Reactant: C=NC/C=N/O
Product: C=NCCN=O
Reaction energy: 15.5 ± 0.4 kcal/mol
Barrier: 76.5 ± 0.4 kcal/mol

Reactant: C=NC/C=N/O
Product: C#N.C=[N+]=C.[OH-]
Reaction energy: 61.4 ± 2.0 kcal/mol
Barrier: 77.7 ± 2.0 kcal/mol

Reactant: C=NC/C=N/O
Product: CN1CC1N=O
Reaction energy: 27.8 ± 0.4 kcal/mol
Barrier: 77.9 ± 0.4 kcal/mol

Reactant: C#CN(C=C)C(C)S
Product: C=CN1[C]CSC1C
Reaction energy: -8.4 ± 0.6 kcal/mol
Barrier: 28.9 ± 0.7 kcal/mol

Reactant: C#CN(C=C)C(C)S
Product: C#C/[N+](=C/C)C(C)[S-]
Reaction energy: 28.5 ± 0.6 kcal/mol
Barrier: 31.0 ± 0.6 kcal/mol

Reactant: C#CN(C=C)C(C)S
Product: C=C=NC=C.CC=S
Reaction energy: 5.6 ± 0.6 kcal/mol
Barrier: 31.5 ± 0.6 kcal/mol

Reactant: C#CN(C=C)C(C)S
Product: C#C/N=C\C.CC=S
Reaction energy: 14.2 ± 0.6 kcal/mol
Barrier: 42.1 ± 0.6 kcal/mol

Reactant: C#CN(C=C)C(C)S
Product: C#CNC=C.CC=S
Reaction energy: 18.9 ± 0.6 kcal/mol
Barrier: 42.5 ± 0.6 kcal/mol

Reactant: C#CN(C=C)C(C)S
Product: C=C=NC=C.C=CS
Reaction energy: 8.3 ± 0.6 kcal/mol
Barrier: 49.3 ± 0.6 kcal/mol

Reactant: C#CN(C=C)C(C)S
Product: C#C/N=C/C.C=CS
Reaction energy: 16.6 ± 0.6 kcal/mol
Barrier: 49.8 ± 0.6 kcal/mol